Computed reactions, easiest found (electronic energies, gas phase; reactants and products apart; from a machine-learned potential, ±3 kJ/mol)

reaction, barrier, reaction energy (kJ/mol)
CNC.N#Cc1ccc[nH]1>>CNC.N#CC1C=CC=N1,103,91
CNC.N#Cc1ccc[nH]1>>CN(C)C1CC=C(C#N)N1,246,10
CNC.N#Cc1ccc[nH]1>>CNCC(=N)c1ccc[nH]1,372,-64
C=C(OCO)N(C)OC>>C=O.CON(C)C(C)=O,103,-36
C=C(OCO)N(C)OC>>C/N=C(\C)OCO.C=O,147,-157
C=C(OCO)N(C)OC>>C=C(O)N(C)OC.C=O,199,56